Calculated reactions and barriers (gas phase, no zero-point energy; reactants and products apart; closed-shell steps only; machine-learned potential)

CC(C=O)N[OH:3].O=c1oo[cH:1][c:2]1Br>>C[C@@H](C=O)N[O:3][C@H:1]1OOC(=O)[C@@H:2]1Br
broken O3-H4; formed C1-O3, C2-H4
Ea = 1.92 ± 0.04 eV, energy change -0.79 ± 0.04 eV

C[CH:3](C=[O:4])NO.O=c1oo[cH:1][c:2]1Br>>C/[C:3](=C\[O:4][C:2]1(Br)C(=O)OO[CH2:1]1)NO
broken C3-H5; formed C1-H5, C2-O4
Ea = 1.96 ± 0.04 eV, energy change -0.02 ± 0.04 eV

CC(C=O)N[OH:3].O=c1oo[cH:1][c:2]1Br>>C[C@@H](C=O)N[O:3][C@@H:1]1OOC(=O)[C@H:2]1Br
broken O3-H4; formed C1-O3, C2-H4
Ea = 2.17 ± 0.04 eV, energy change -0.73 ± 0.04 eV

CC(C=O)N[OH:3].O=c1oo[cH:1][c:2]1Br>>C[C@@H](C=O)N[O:3][C@@:2]1(Br)C(=O)OO[CH2:1]1
broken O3-H4; formed C1-H4, C2-O3
Ea = 3.03 ± 0.04 eV, energy change -0.34 ± 0.04 eV


CCC[O:1][C:2](C)(CCC)[CH3:3]>>CCC[C:2](C)=[CH2:3].CCC[OH:1]
broken O1-C2, C3-H4; formed O1-H4
Ea = 2.84 ± 0.02 eV, energy change 0.77 ± 0.02 eV

CCCC(C)(C)[O:3][CH2:2][CH2:1]C>>CCCC(C)(C)[OH:3].C[CH:1]=[CH2:2]
broken C1-H4, C2-O3; formed O3-H4
Ea = 3.17 ± 0.02 eV, energy change 0.61 ± 0.02 eV

CCC[C:3](C)(C)[O:2][CH2:1]CC>>CCC[CH:3](C)C.CC[CH:1]=[O:2]
broken C1-H4, O2-C3; formed C3-H4
Ea = 3.83 ± 0.09 eV, energy change 0.27 ± 0.02 eV

CCCO[C:1](CCC)([CH3:2])[CH3:3]>>CCCO[C:1](CCC)=[CH2:3].[CH4:2]
broken C1-C2, C3-H4; formed C2-H4
Ea = 3.98 ± 0.09 eV, energy change 0.73 ± 0.02 eV

CCCO[C:1](C)([CH3:2])[CH2:3]CC>>CCCO/[C:1](C)=[CH:3]/CC.[CH4:2]
broken C1-C2, C3-H4; formed C2-H4
Ea = 4.88 ± 0.02 eV, energy change 0.74 ± 0.02 eV


NNC([S:3][C:2](O)=C=[CH2:1])=[C:4]=O>>NNC(=[S:3])[C:4](=O)[CH2:1]C#[C:2]O
broken C2-S3; formed C1-C4
Ea = 1.18 ± 0.03 eV, energy change -0.90 ± 0.03 eV

C=[C:1]=C(SC(=C=O)NN)[OH:2]>>C=[CH:1]C(SC(=C=O)NN)=[O:2]
broken O2-H3; formed C1-H3
Ea = 2.00 ± 0.03 eV, energy change -1.22 ± 0.03 eV